Computed reactions, easiest found (gas phase, no zero-point energy; products apart; ±2 kJ/mol)

Reactions of CC#C/C(=C/F)NC
- C=[NH+][C-](C#CC)CF: Ea = 215 kJ/mol   reaction energy 85 kJ/mol  ([1,4] hydrogen shift)
- C=N.CC=C=C=CF: Ea = 244 kJ/mol   reaction energy 137 kJ/mol
- C=C=C=C(CF)NC: Ea = 275 kJ/mol   reaction energy 28 kJ/mol  ([1,5] hydrogen shift)
- C=CC1=C(NC)C1F: Ea = 333 kJ/mol   reaction energy 35 kJ/mol
Reactions of CCC1(C)NCCO1
- CC/C(C)=N/CCO: Ea = 224 kJ/mol   reaction energy 23 kJ/mol
- CC/C(C)=N\CCO: Ea = 235 kJ/mol   reaction energy 27 kJ/mol
- C/C=C(\C)NCCO: Ea = 304 kJ/mol   reaction energy 47 kJ/mol
- C=C(CC)OCCN: Ea = 305 kJ/mol   reaction energy 57 kJ/mol
- C=CNC(C)(O)CC: Ea = 356 kJ/mol   reaction energy 21 kJ/mol
- CC.CC1=NCCO1: Ea = 386 kJ/mol   reaction energy 26 kJ/mol  (loss of ethane)